Computed activation energies (electronic energies, gas phase; ±0.02 eV)

Reactant: CSC(N)(O)C(C)=O
Product: CC(=O)C(N)=O.CS
Barrier: 1.14 eV

Reactant: CSC(N)(O)C(C)=O
Product: CSC([NH3+])([O-])C(C)=O
Barrier: 1.54 eV

Reactant: CSC(N)(O)C(C)=O
Product: CSC(=O)C(C)=O.N
Barrier: 1.56 eV

Reactant: CSC(N)(O)C(C)=O
Product: CSC(=N)C(C)=O.O
Barrier: 2.60 eV